Easiest calculated reactions found for COCc1ccco1, by partner (gas phase, electronic energies; relative to separate molecules; machine-learned potential, ±0.6 kcal/mol)

barrier and reaction energy in kcal/mol
hydrogen sulfide → COC[C@H]1C=C[C@H](S)O1   39.3   -0.5
vinyl alcohol → COC[C@]12C=C[C@H](C[C@@H]1O)O2   27.9   -13.1
phosphaethene → CO/C=C1/OC=CC1PC   24.9   -14.0
diazomethane → COC[C@]12CN=N[C@H]1C=CO2   20.9   -23.6
hydrogen cyanide → CO/C=C1/OC=CC1C=N   43.4   +8.0
methyl vinyl ether → COC[C@]12C=C[C@H](O1)[C@@H](OC)C2   31.3   -10.4
acetic acid → COCC1(OC(C)=O)CC=CO1   36.1   -0.2
silane → COCC1([SiH3])C=CCO1   38.7   -6.3
methanethiol → COCC1(SC)C=CCO1   36.1   -2.2
isoprene → C=C(C)[C@H]1C[C@H]2C=C[C@]1(COC)O2   22.3   -9.4